Calculated reactions (gas phase, no zero-point energy; relative to separate molecules; closed-shell steps only)

# C/C=C1/OC(=O)C1=C=O
* CC=C=O.O=C=C=C=O, Ea = 41 ± 1 kcal/mol
* C=CC1=C(C=O)C(=O)O1, Ea = 44 ± 1 kcal/mol
* CC=C=C=C=O.O=C=O, Ea = 44 ± 1 kcal/mol
* O=C=C1C(=O)CCC1=O, Ea = 86 ± 1 kcal/mol

* * *

# C=CC1=NOC(N)C1
* C=C/C(CC=N)=N/O, Ea = 50 ± 1 kcal/mol
* C=CC(CC=N)N=O, Ea = 60 ± 1 kcal/mol
* C=Cc1ccon1.N, Ea = 60 ± 1 kcal/mol
* C=C/C(=C/CN)N=O, Ea = 76 ± 1 kcal/mol
* C=C=C1CC(N)ON1, Ea = 87 ± 1 kcal/mol

* * *

# COP(=O)(OC)OCCC(C)=O.S
* COP(=O)(OC)OCCC(C)(O)S, Ea = 41 ± 1 kcal/mol

* * *

# C=C([SiH3])SC.CC(S)C(=N)S
* CS[C@](C)([SiH3])NC(=S)[C@@H](C)S, Ea = 15 ± 1 kcal/mol
* CS[C@H]([SiH3])CNC(=S)[C@@H](C)S, Ea = 29 ± 1 kcal/mol
* CS[C@H]([SiH3])CSC(=N)[C@@H](C)S, Ea = 46 ± 1 kcal/mol
* CS[C@H]([SiH3])C[C@](C)(S)C(=N)S, Ea = 71 ± 1 kcal/mol

* * *

# CC1=C(N)CCO1
* CC(=O)C1(N)CC1, Ea = 53 ± 2 kcal/mol
* CC1OCCC1=N, Ea = 71 ± 1 kcal/mol
* CC1=C(N)[CH-]C[OH+]1, Ea = 82 ± 1 kcal/mol
* C=C=C(N)CCO, Ea = 83 ± 1 kcal/mol
* CCOC(C)=C=N, Ea = 106 ± 1 kcal/mol

* * *

# CC1=C(N)ON1ON
* C/C(=N\ON)C(N)=O, Ea = 3 ± 1 kcal/mol
* CC1=NOC1N.N=O, Ea = 23 ± 1 kcal/mol